[1,5] hydrogen shift, calculated (electronic energies, gas phase; closed-shell steps only; machine-learned potential)

barrier, reaction energy in kJ/mol
C/C=C(\N=S)N(C)CC>>C=C/C(=N\S)N(C)CC  36 ± 9  -86 ± 9
C=NC(=C=N)N(C)C#N>>C/N=C(\C#N)N(C)C#N  96 ± 3  -147 ± 3
FC1=CCC(S)=C1S>>FC1=C(S)C(S)=CC1  143 ± 2  8 ± 2
NC/C(Br)=N\C=O>>N/C=C(Br)\N=C/O  145 ± 2  1 ± 2
C/N=N\C#COC(C)Br>>C=NN=C=COC(C)Br  165 ± 3  -92 ± 3
OC1=C(CF)C(Cl)=NON1>>OC1=NONC(Cl)=C1CF  179 ± 3  1 ± 3
OC1=CC=C(Br)CN1>>OC1=NCC(Br)C=C1  179 ± 2  -46 ± 2
CC#CC(=O)CC(=O)Cl>>C=C=C=C(O)CC(=O)Cl  262 ± 3  71 ± 3
C/C=C(C)/C=N/C>>C=C/C(C)=C\NC  287 ± 2  21 ± 2
COCc1ncoc(=S)n1>>CO/C=C1/N=COC(S)=N1  327 ± 3  14 ± 3